Lowest calculated barriers found (gas phase, electronic energies; products apart; closed-shell steps only)

O=CC(CS)B(O)O

| product | barrier (kcal/mol) | reaction energy (kcal/mol) | kind |
|---|---|---|---|
| C=S.O/C=C\B(O)O | 42 ± 1 | 29 ± 1 |  |
| O=C=CCS.OBO | 61 ± 1 | 37 ± 1 |  |
| O/C=C(/CS)B(O)O | 66 ± 1 | 5 ± 1 | [1,3] hydrogen shift |
| O=C/C=C/S.OBO | 67 ± 1 | 32 ± 1 |  |

COCCC(C=O)c1ccncc1

| product | barrier (kcal/mol) | reaction energy (kcal/mol) | kind |
|---|---|---|---|
| COCC[C@]1(C=O)[C@@H]2C=CN=C[C@@H]21 | 77 ± 2 | 31 ± 1 |  |

CC(C=O)C(N)=O

| product | barrier (kcal/mol) | reaction energy (kcal/mol) | kind |
|---|---|---|---|
| C/C=C/O.N=C=O | 42 ± 1 | 25 ± 1 | loss of isocyanic acid |
| C/C=C\O.N=C=O | 46 ± 1 | 25 ± 1 | loss of isocyanic acid |
| CC(C=O)C(=N)O | 47 ± 1 | 14 ± 1 | [1,3] hydrogen shift |
| C/C(C=O)=C(/N)O | 58 ± 1 | 8 ± 1 | [1,3] hydrogen shift |
| C/C(=C/O)C(N)=O | 67 ± 1 | -3 ± 1 | [1,3] hydrogen shift |
| C/C(=C\O)C(N)=O | 68 ± 1 | 6 ± 1 | [1,3] hydrogen shift |